Loss of hydrogen chloride, calculated reaction energy and barrier (electronic energies, gas phase; products apart; closed-shell steps only; machine-learned potential)

(reaction energy, barrier; kcal/mol)
C=C(Br)[C@@]1(C)[C@H](CCl)[C@@H]1N → C=CC(C)(C=N)C(=C)Br.Cl: 13.0 ± 0.7, 28.9 ± 0.7
N[C@@]1(Cl)C[C@@H]1C(=O)Cl → Cl.N=C(Cl)CC=C=O: 13.2 ± 0.6, 41.8 ± 0.6
CC1=C(CCl)C1C → C=C1C(=C)C1C.Cl: 16.3 ± 0.5, 43.9 ± 0.5
CO[C@@]1(Cl)C[C@@]1(C)C(=O)P → COC1=CC1(C)C(=O)P.Cl: 37.8 ± 0.7, 54.0 ± 0.7
C=C(Cl)CC(C)[SiH3] → C=C=CC(C)[SiH3].Cl: 29.4 ± 0.5, 70.0 ± 0.5
[SiH3][SiH2]Cl → Cl.[SiH2]=[SiH2]: 69.7 ± 0.2, 77.5 ± 0.3